Calculated reactions (gas phase, no zero-point energy; reactants and products apart; from a machine-learned potential)

reactant: CO[C:1](Cc1ccco1)=[O:2].N[NH2:3]
product: CO[C:1](Cc1ccco1)([OH:2])[NH:3]N
bonds: broken N3-H4; formed C1-N3, O2-H4
barrier: 35.0 ± 0.8 kcal/mol
reaction energy: -2.2 ± 0.8 kcal/mol

reactant: COC(=O)C[c:1]1occ[cH:2]1.N[NH2:3]
product: COC(=O)C[C:1]1([NH:3]N)OC=C[CH2:2]1
bonds: broken N3-H4; formed C1-N3, C2-H4
barrier: 56.4 ± 0.9 kcal/mol
reaction energy: -10.3 ± 0.8 kcal/mol

reactant: COC(=O)Cc1c[cH:1][cH:2]o1.N[NH2:3]
product: COC(=O)CC1=C[CH2:1][CH:2]([NH:3]N)O1
bonds: broken N3-H4; formed C1-H4, C2-N3
barrier: 58.8 ± 0.8 kcal/mol
reaction energy: -11.1 ± 0.8 kcal/mol

reactant: COC(=O)Cc1c[cH:1][cH:2]o1.N[NH2:3]
product: COC(=O)CC1=C[CH:1]([NH:3]N)[CH2:2]O1
bonds: broken N3-H4; formed C1-N3, C2-H4
barrier: 60.6 ± 0.8 kcal/mol
reaction energy: -5.9 ± 0.8 kcal/mol

reactant: CO[C:2](=O)[CH2:1]c1ccco1.N[NH2:3]
product: CO[CH:2]=O.N[NH:3][CH2:1]c1ccco1
bonds: broken C1-C2, N3-H4; formed C1-N3, C2-H4
barrier: 102.5 ± 2.2 kcal/mol
reaction energy: 8.8 ± 0.8 kcal/mol

reactant: CSC[C:1](OC[SiH3:3])=[O:2]
product: CSC[CH:1]1OC[SiH2:3][O:2]1
bonds: broken Si3-H4; formed C1-H4, O2-Si3
barrier: 51.1 ± 0.6 kcal/mol
reaction energy: -17.0 ± 0.6 kcal/mol

reactant: [SiH3]COC([CH2:1][S:3][CH3:4])=[O:2]
product: [S:3]=[CH2:4].[SiH3]COC(=[CH2:1])[OH:2]
bonds: broken C1-S3, C4-H5; formed O2-H5
barrier: 58.5 ± 0.6 kcal/mol
reaction energy: 50.4 ± 0.6 kcal/mol

reactant: CSC[C:1](=O)[O:2]C[SiH3:3]
product: C1[O:2][SiH2:3]1.CSC[CH:1]=O
bonds: broken C1-O2, Si3-H4; formed C1-H4, O2-Si3
barrier: 67.0 ± 0.6 kcal/mol
reaction energy: 27.5 ± 0.6 kcal/mol

reactant: CS[CH2:1]C(OC[SiH3])=[O:2]
product: CS/[CH:1]=C(\OC[SiH3])[OH:2]
bonds: broken C1-H3; formed O2-H3
barrier: 72.0 ± 0.6 kcal/mol
reaction energy: 27.6 ± 0.6 kcal/mol

reactant: CS[CH2:1]C(OC[SiH3])=[O:2]
product: CS/[CH:1]=C(/OC[SiH3])[OH:2]
bonds: broken C1-H3; formed O2-H3
barrier: 74.3 ± 0.6 kcal/mol
reaction energy: 22.1 ± 0.6 kcal/mol

reactant: [SiH3]CO[C:1](CS[CH3:3])=[O:2]
product: [SiH3]CO[C:1]1([OH:2])CS[CH2:3]1
bonds: broken C3-H4; formed C1-C3, O2-H4
barrier: 86.7 ± 0.6 kcal/mol
reaction energy: 21.9 ± 0.6 kcal/mol

reactant: C1C[C@@H]2[C@H]1[C:3]2=[S:2].NCC(CCl)[OH:1]
product: NC[C@H](CCl)[O:1][S:2][C@H:3]1[C@H]2CC[C@H]21
bonds: broken O1-H4; formed O1-S2, H4-C3
barrier: 52.7 ± 0.8 kcal/mol
reaction energy: -10.4 ± 0.8 kcal/mol

reactant: NCC(CCl)[OH:1].S=[C:2]1[C@H]2CC[C@H:3]21
product: NCC(CCl)[O:1][C:2](=S)C1CC[CH2:3]1
bonds: broken O1-H4, C2-C3; formed O1-C2, H4-C3
barrier: 68.3 ± 0.9 kcal/mol
reaction energy: -43.8 ± 0.9 kcal/mol

reactant: NCC(CCl)[OH:1].S=[C:2]1[C@H]2CC[C@H:3]21
product: NC[C@H](CCl)[O:1][C@@H:3]1CC[C@@H]1[CH:2]=S
bonds: broken O1-H4, C2-C3; formed O1-C3, H4-C2
barrier: 75.0 ± 2.2 kcal/mol
reaction energy: -28.5 ± 0.8 kcal/mol